Easiest reactions found, calculated (gas phase, no zero-point energy; relative to separate molecules; from a machine-learned potential, ±5 kJ/mol)

From C=COC.COc1ccc(CC(=O)Cl)cc1
→ COC1=C[C@H]2C(CC(=O)Cl)=C[C@@H]1C[C@H]2OC: reaction energy -2 kJ/mol; Ea = 147 kJ/mol  ([4+2] cycloaddition)